Computed barriers and reaction energies (gas phase, no zero-point energy; relative to separate molecules; machine-learned potential, ±2 kJ/mol)

Br[CH:2]1C[S:1]1.CC(=O)[OH:3] → CC(=O)[O:3][CH:2](Br)C[SH:1] (two become one): broken S1–C2, O3–H4; formed S1–H4, C2–O3; activation energy 228 kJ/mol, energy change -68 kJ/mol